[1,5] hydrogen shift: 10 computed examples (gas phase, no zero-point energy; closed-shell steps only)

(barrier, reaction energy; kcal/mol)
- CC1=NC(C)CN=N1 → CC1=NN=CC(C)N1: 45.9 ± 0.6, -9.2 ± 0.6
- C/C=C/C(=C(\C)N)C([SiH3])CCl → CC/C=C(/C(C)=[NH2+])C([SiH2-])CCl: 57.1 ± 2.1, 48.0 ± 2.1
- CC(O)/C(=C/N)C(F)=C=CO → CC(O)/C(C=N)=C(F)/C=C\O: 15.3 ± 0.8, -22.1 ± 0.8
- C=C(C=N)[C@H]1C[C@H](O)CS1 → C/C(=C\[NH-])[C@H]1C[C@H](O)C=[S+]1: 47.4 ± 0.7, 42.3 ± 2.1
- S=C=C=C1OC[C@H]2C[C@@H]12 → SC#CC1=C2CC2CO1: 75.4 ± 0.7, 48.5 ± 0.7
- CC/C=C(C)\N=C(\C)O → C/C=C\C(C)=N/C(C)O: 55.7 ± 0.7, 14.0 ± 0.6
- C=CC1=C(C(=C)F)C1 → C=CC1=CC/1=C(\C)F: 67.5 ± 0.8, 8.3 ± 0.8
- O=C1CCC2=CCC=C12 → O=C1CCC2=C1C=CC2: 26.3 ± 0.4, -5.1 ± 0.4
- C=C(C=N)[C@H]1C[C@H](O)CS1 → C/C(=C/[NH-])[C@H]1C[C@H](O)C=[S+]1: 62.1 ± 2.1, 40.0 ± 0.7
- C=C=C(C=C)C(C)=S → C#C/C(=C\C)C(C)=S: 45.7 ± 0.6, -1.9 ± 0.6